Computed reactions, easiest found (electronic energies, gas phase; products apart; closed-shell steps only; machine-learned potential)

{"reactant": "CC(=O)[C@]1(C)OCO[C@H](C)O1", "reactions_kcal_mol": [{"product": "C=C(OC(C)OCO)C(C)=O", "barrier": 63.3, "reaction_energy": 13.3, "error": 0.5}, {"product": "C=COC(C)(OCO)C(C)=O", "barrier": 70.1, "reaction_energy": 18.6, "error": 0.5}, {"product": "C[C@]12OCO[C@H](C[C@]1(C)O)O2", "barrier": 82.5, "reaction_energy": -4.9, "error": 0.5}]}

---

{"reactant": "CC(C)=CC(=O)C(=O)F", "reactions_kcal_mol": [{"product": "C=C(C)/C=C(\\O)C(=O)F", "barrier": 30.1, "reaction_energy": 1.0, "error": 0.6, "type": "[1,5] hydrogen shift"}, {"product": "C=C(C)C=C=O.O=CF", "barrier": 83.1, "reaction_energy": 25.8, "error": 0.6}]}

---

{"reactant": "CCO/C(C)=C(/N)S", "reactions_kcal_mol": [{"product": "CCO/C(C)=C(/[NH3+])[S-]", "barrier": 33.4, "reaction_energy": 22.5, "error": 0.6, "type": "[1,3] hydrogen shift"}, {"product": "CCS/C(N)=C(/C)O", "barrier": 46.3, "reaction_energy": -12.4, "error": 2.1}, {"product": "CCC(C)(O)C(N)=S", "barrier": 66.6, "reaction_energy": -30.0, "error": 0.7}]}